Calculated relative energies of isomers, kJ/mol (gas phase, electronic energies; best shapes found; ±3 kJ/mol)

isomer,energy
CC(=O)C[C@@H]1OB(O)[C@@H]2C[C@@H]21,0
CC(=O)/C=C/[C@H]1C[C@H]1B(O)O,23
C=CC(/C=C/C(C)=O)B(O)O,24